Computed reactions and their energies (gas phase, no zero-point energy; relative to separate molecules; products apart, ions in contact)

# CC(CO)C(=O)[SiH2]COCO
→ C/C=C(\O)[SiH2]COCO.C=O: energy change 26.6 ± 0.8 kcal/mol
→ C=O.CC(CO)C(=O)[SiH2]CO: energy change 22.1 ± 0.8 kcal/mol
→ C1OC[SiH2]O1.CC(C=O)CO: energy change -13.6 ± 0.8 kcal/mol
→ C[C@H]1CO[C@@]1(O)[SiH2]COCO: energy change 17.4 ± 0.8 kcal/mol
→ C[C@H](CO)C(=O)[Si@H](C)OCO: energy change -47.5 ± 0.8 kcal/mol
→ CC(C=O)CO[SiH2]COCO: energy change -22.7 ± 0.8 kcal/mol
→ C/C(CO)=C(/O)[SiH2]COCO: energy change 7.3 ± 0.8 kcal/mol
→ C=O.CCC(=O)[SiH2]COCO: energy change 24.3 ± 0.8 kcal/mol

# COC#CC(N)(O)CO
→ C=O.COC=C=C(N)O: energy change 9.0 ± 0.7 kcal/mol
→ COC#CC(=N)CO.O: energy change 8.2 ± 0.6 kcal/mol
→ CO/C=C1/OCC1(N)O: energy change -8.7 ± 0.6 kcal/mol
→ C=O.COC#CC(N)O: energy change 24.8 ± 0.6 kcal/mol

# CC/N=C/NP.O=NC1C=CO1
→ C/C=N/[C@H](NP)ON[C@H]1C=CO1: energy change -23.9 ± 0.8 kcal/mol
→ CC/N=C/[NH+]=P.[O-]NC1C=CO1: energy change 5.7 ± 2.2 kcal/mol
→ C/C=N\[C@H](NP)[C@H]1C[C@H](N=O)O1: energy change -23.3 ± 0.8 kcal/mol